Loss of acetylene, calculated (gas phase, no zero-point energy; products apart; closed-shell steps only; machine-learned potential, ±0.03 eV)

barrier, reaction energy in eV
C#CC1(N)C=C(NCC)OS1 → C#C.CCNc1cc(=N)so1: 2.43, 0.33
C#CS/C=C(\O)CC → C#C.C/C=C(\O)C=S: 3.02, 0.72
C#C[C@@]1(C)CC[C@H](Cl)C1 → C#C.CC1=CCC(Cl)C1: 4.27, 1.06
C=CC(C)(C)C(=C)CN → C#C.CC(C)=C(C)CN: 3.04, 1.60
C#CP(/C=C\F)CF → C#C.FC=C=PCF: 4.27, 1.94